Isomers, calculated energies in kcal/mol (gas phase, electronic energies; best shapes found)

isomer,energy
CS(=O)C(/C=C/CF)CC=O,0.0
C=COC(/C=C/S(C)=O)CF,18.4 ± 0.8
C=COC(/C=C/[S+]([CH2-])O)CF,50.6 ± 0.8
C=COC1C(F)C1[CH-][S+](C)O,54.7 ± 0.8

---

isomer,energy
C=C(C)C(=O)C(C)C=O,0.0
COc1c(C)coc1C,6.7 ± 0.4
C=C=C(OC)C(C)C=O,37.5 ± 0.4
C=C=C(OC)/C(C)=C/O,42.1 ± 0.4
C=C1[C@H](OC)[C@@]1(C)C=O,43.6 ± 0.4

---

isomer,energy
CC(C)C1(C(=O)S)CN1,0.0
CC(C)C1(C(O)=S)CN1,1.8 ± 0.6
CC(C)/C(C=N)=C(\O)S,5.5 ± 0.6
C=[NH+]/C(=C(/O)[S-])C(C)C,5.8 ± 0.6
C=[NH+]/C(=C(\O)[S-])C(C)C,8.7 ± 0.6

---

isomer,energy
C/N=C/C(=O)O,0.0
C/N=C\C(=O)O,5.7 ± 0.4
CN1C=C(O)O1,76.8 ± 0.4

---

isomer,energy
COC(=N)C(C)C(=O)O,0.0
CO/C(N)=C(\C)C(=O)O,1.4 ± 0.6
COC(=N)C(C)=C(O)O,10.0 ± 0.6
COC1=NC(O)(O)C1C,27.2 ± 0.6

---

isomer,energy
C=CCC(/C=C/[SiH3])CC=O,0.0
C=CCC(/C=C\[SiH3])CC=O,0.6 ± 0.7
C=CC/C=C/C([SiH3])OC=C,21.3 ± 0.7
C=CC/C=C/[C-]([SiH3])/[O+]=C\C,55.9 ± 2.1

---

isomer,energy
C=C1O/C1=C1\[SiH2]C(C)N=C1C,0.0
C=C1C(=O)/C1=C(C)/N=C(/C)[SiH3],21.2 ± 0.8
C=C1OC1=C=C(C)/N=C(/C)[SiH3],43.5 ± 0.8

---

isomer,energy
C[C@H]1O[C@@H](F)C=C1[SiH3],0.0
O=CCC([SiH3])/C=C\F,14.2 ± 0.6
O=CCC([SiH3])/C=C/F,15.3 ± 0.6
C=COC(F)/C=C/[SiH3],24.4 ± 0.6
C/C=[O+]/[C-](F)/C=C/[SiH3],64.1 ± 2.1
C/C=[O+]\[C-](F)/C=C/[SiH3],65.9 ± 2.1

---

isomer,energy
C/N=C1\CCCC1O,0.0
CN[C@]12CCC[C@H]1O2,13.5 ± 0.6
C=CC/C(=C/O)NC,23.8 ± 0.6

---

isomer,energy
CNC(=O)C#CC=C=O,0.0
CNC(O)=C=C=C=C=O,22.3 ± 0.6
CNC(=O)C#CC#CO,28.3 ± 0.6